Loss of methanethiol, calculated (electronic energies, gas phase; products apart; closed-shell steps only; ±0.6 kcal/mol)

(reaction energy; kcal/mol)
C=C[C@H](Cl)C[C@](C)(N)SC → C=CC(Cl)CC(C)=N.CS: 17.7
CSC(C)(F)[SiH3] → C=C(F)[SiH3].CS: 23.0
CSCC(C)OC(C)=O → C=C(C)OC(C)=O.CS: 25.2
C=COCC(C)SC → C=CCOC=C.CS: 26.1
COCCCCSC → C=CCCOC.CS: 23.4